Loss of hydrogen fluoride: 10 computed examples (gas phase, electronic energies; products apart; closed-shell steps only; from a machine-learned potential, ±0.6 kcal/mol)

(reaction energy; kcal/mol)
CC/C(=C\N=O)C(C)(O)F>>C=C(O)/C(=C/N=O)CC.F  +16.5
C[C@@H]1[C@@H](C#N)CC[C@@]1(C)F>>C=C1CC[C@H](C#N)[C@H]1C.F  +16.4
C[C@@]1(F)C[C@H](O)S1>>CC1=CC(O)S1.F  +17.8
CC1=C=CC(F)CC1>>CC1=C=CC=CC1.F  +13.5
CC[C@@H](F)C[C@@H](C)CCN>>C/C=C\CC(C)CCN.F  +14.6
CC(F)(C=O)CS>>C=C(C=O)CS.F  +11.7
CC[C@@H](OC)[C@H](C)F>>C/C=C(/CC)OC.F  +12.7
CCCSCC(F)CC>>C/C=C/CSCCC.F  +13.0
C[C@@](F)(/C=C\O)[C@H](S)CCBr>>CC(/C=C\O)=C(\S)CCBr.F  +14.2
CCC(=O)OC(F)CO>>CCC(=O)O/C=C/O.F  +18.0